Computed barriers for different R in [R]CC(=O)F with imidazole (addition) (gas phase, electronic energies; relative to separate molecules; closed-shell steps only; lowest routes found; ±0.03 eV)

R = vinyl: C=CCC(=O)F.c1c[nH]cn1 → C=CCC(O)(F)n1ccnc1

| R | barrier (eV) | reaction energy (eV) |
|---|---|---|
| fluoromethyl | 2.39 | -0.21 |
| dimethylphosphino | 2.36 | -0.18 |
| vinyl | 2.29 | -0.21 |
| ethynyl | 2.27 | -0.25 |
| carbamoyl | 2.32 | -0.33 |